[R]C1CO1 with hydrogen fluoride: computed barriers against R (gas phase, no zero-point energy; relative to separate molecules; lowest routes found; ±2 kJ/mol)

R = propargyl: C#CCC1CO1.F → C#CCC(O)CF

| R | barrier (kJ/mol) | reaction energy (kJ/mol) |
|---|---|---|
| fluoro | 175 | -120 |
| bromo | 176 | -117 |
| isopropyl | 180 | -103 |
| propargyl | 181 | -109 |
| trifluoromethoxy | 182 | -115 |
| fluoromethyl | 182 | -109 |
| methyl | 182 | -108 |
| dimethylphosphino | 183 | -101 |
| cyclobutyl | 184 | -104 |
| acetyl | 192 | -110 |